Calculated reaction energies (gas phase, electronic energies; reactants and products apart; closed-shell steps only; machine-learned potential)

From C#C[C@](C)(N)[C@@](C)(S)COC
- C#CC(C)N.COCC(C)=S: energy change 86 ± 3 kJ/mol
- C#CC(=C)C(C)(S)COC.N: energy change 58 ± 3 kJ/mol  (loss of ammonia)
- C=C1N[C@]1(C)[C@@](C)(S)COC: energy change 10 ± 3 kJ/mol

From B/C(NN)=C(/C)CO
- C[C@]1(CO)B[C@H]1NN: energy change 87 ± 2 kJ/mol
- [BH2-]=C(N[NH3+])C(=C)CO: energy change 123 ± 2 kJ/mol  ([1,5] hydrogen shift)
- BC(=N)/C(C)=C/O.N: energy change -60 ± 2 kJ/mol  (loss of ammonia)
- C[C@]1([C@H]2[BH2-][NH2+]N2)CO1: energy change -8 ± 2 kJ/mol

From CCO[C@]1(N=O)C[C@H]1S
- CCO/C(CC=S)=N/O: energy change -126 ± 3 kJ/mol
- CCOC12CC1S[NH+]2[O-]: energy change 92 ± 3 kJ/mol
- CCO/C(CC=S)=N\O: energy change -109 ± 3 kJ/mol

From C=C(C)[C@@]1(C)C[C@@H](CC)C1
- C=C(C)C(=C)C.C=CCC: energy change 78 ± 2 kJ/mol  (retro-[2+2] cycloaddition)
- C[C@H]1CCC[C@@H]2C[C@@]1(C)C2: energy change -57 ± 2 kJ/mol

From C1=CCSCC1.CC(=N)C(=N)N
- CC(=N)C(=N)NC1CCSCC1: energy change -60 ± 4 kJ/mol  (addition)
- CC(=N)C(=N)NC1CCCSC1: energy change -68 ± 4 kJ/mol  (addition)
- CC(=N)/C(N)=N/C1CCSCC1: energy change -77 ± 4 kJ/mol  (addition)

From C/C=C/C[C@H](N)[C@@H](C)O
- CC[C@H]1C[C@H](N)[C@@H](C)O1: energy change -39 ± 3 kJ/mol

From ClC1=CNCCCC1
- C=CCCC(Cl)C=N: energy change 43 ± 2 kJ/mol
- C=CCC/C(Cl)=C\N: energy change 50 ± 2 kJ/mol
- ClCC1=CNCCC1: energy change -27 ± 2 kJ/mol
- C=N/C=C(/Cl)CCC: energy change 50 ± 2 kJ/mol

From C/N=C1\SCCC=C1Cl
- C=CC(Cl)=C=NC.C=S: energy change 254 ± 3 kJ/mol  (retro-[4+2] cycloaddition)
- CN=C=C(Cl)/C=C\CS: energy change 142 ± 3 kJ/mol
- CNC1=C(Cl)C=CCS1: energy change 12 ± 3 kJ/mol  ([1,5] hydrogen shift)
- C=C/C=C(/Cl)C(=S)NC: energy change 34 ± 3 kJ/mol
- CN1C2=C(Cl)C1CCS2: energy change 255 ± 3 kJ/mol  (ring closure (ring of 4))